Calculated reactions (gas phase, no zero-point energy; machine-learned potential, ±0.7 kcal/mol)

reactant: [OH2+]/N=C\Cc1ccncc1
product: O/N=C\CC1=CC=[N+]=CC1
barrier: 8 kcal/mol

reactant: [OH2+]/N=C\Cc1ccncc1
product: O.[NH+]#CCc1ccncc1
barrier: 13 kcal/mol

reactant: [OH2+]/N=C\Cc1ccncc1
product: O/[NH+]=C\Cc1ccncc1
barrier: 37 kcal/mol